Calculated reactions and barriers (gas phase, no zero-point energy; reactants and products apart; closed-shell steps only)

CC1C=CC(OCO)=[C:1]=C1[NH2:2]>>CC1C=CC(OCO)=[CH:1]C1=[NH:2]
broken N2-H3; formed C1-H3
activation energy 32.1 ± 0.8 kcal/mol, energy change -32.4 ± 0.8 kcal/mol

CC1C=CC([O:1][CH2:2][OH:3])=C=C1N>>CC1C=CC([OH:1])=C=C1N.[CH2:2]=[O:3]
broken O1-C2, O3-H4; formed O1-H4
activation energy 56.8 ± 0.8 kcal/mol, energy change 19.8 ± 0.8 kcal/mol

C[C@@]12[C@@H](CCl)[CH2:3][N:2]1[C@H:1]2C>>C[C@]1([C@@H](CCl)[CH3:3])[C:1](C)=[N:2]1
broken C1-H4, N2-C3; formed C3-H4
activation energy 62.5 ± 2.1 kcal/mol, energy change -6.8 ± 0.6 kcal/mol

C[C@@H:1]1[N:2]2C[C@H](CCl)[C@@:3]12C>>C[C:1]1=[N:2]C[C@H](CCl)[C@@H:3]1C
broken C1-H4, N2-C3; formed C3-H4
activation energy 64.8 ± 2.1 kcal/mol, energy change -38.7 ± 0.6 kcal/mol

C[C@@H]1[N:1]2C[C@H](CCl)[C@@:2]12[CH3:3]>>C[C@@H]1[NH:1]C[C@H](CCl)[C:2]1=[CH2:3]
broken N1-C2, C3-H4; formed N1-H4
activation energy 65.5 ± 0.6 kcal/mol, energy change -25.8 ± 0.6 kcal/mol

C[C@@]12[C@@H](CCl)[CH2:3][N:2]1[C@H:1]2C>>C[C@@]1([CH2:1]C)[C@@H](CCl)[CH:3]=[N:2]1
broken C1-N2, C3-H4; formed C1-H4
activation energy 67.0 ± 2.1 kcal/mol, energy change -13.0 ± 0.6 kcal/mol

C[C@@]12[C@@H](CCl)C[N:3]1[C@H:2]2[CH3:1]>>C[C@@]1([CH:2]=[CH2:1])[C@@H](CCl)C[NH:3]1
broken C1-H4, C2-N3; formed N3-H4
activation energy 70.5 ± 0.6 kcal/mol, energy change -5.7 ± 0.6 kcal/mol

C[C@@H]1N2C[C@H:1]([CH2:2][Cl:3])[C@@:4]12C>>C[C@@H]1N2C[C@H:1]([Cl:3])[CH2:2][C@@:4]12C
broken C1-C4, C2-Cl3; formed C1-Cl3, C2-C4
activation energy 71.0 ± 0.6 kcal/mol, energy change -21.1 ± 0.6 kcal/mol

C=N/C=N/C1=C[CH2:1][CH2:2]1>>C=N/C=N/C(C=[CH2:1])=[CH2:2]
broken C1-C2
activation energy 37.2 ± 0.6 kcal/mol, energy change -7.7 ± 0.6 kcal/mol

C(/N=[CH2:1])=N\C1=[CH:2]CC1>>C1=N[CH2:1][CH:2]2CCC2=N1
formed C1-C2
activation energy 46.6 ± 2.1 kcal/mol, energy change -21.8 ± 0.6 kcal/mol

C=N/[CH:1]=N/C1=[CH:2]CC1>>C=N[C@@H:1]1N=C2CC[C@H:2]21
formed C1-C2
activation energy 48.9 ± 0.6 kcal/mol, energy change 32.2 ± 0.6 kcal/mol

C=N/[CH:1]=N/C1=C[CH2:2]C1>>C=N[CH2:1]/N=C1/C=[CH:2]C1
broken C2-H3; formed C1-H3
activation energy 83.8 ± 0.6 kcal/mol, energy change 5.3 ± 0.6 kcal/mol

CN(C)[C:1](O)=[O:2].C[SiH2]C(S)[OH:3]>>C[SiH2]C(S)[O:3][C:1](O)(N(C)C)[OH:2]
broken O3-H4; formed C1-O3, O2-H4
activation energy 32.0 ± 0.8 kcal/mol, energy change 9.6 ± 0.8 kcal/mol

C[N:1](C)[C:2](=O)O.C[SiH2]C(S)[OH:3]>>C[NH:1]C.C[SiH2]C(S)[O:3][C:2](=O)O
broken N1-C2, O3-H4; formed N1-H4, C2-O3
activation energy 37.6 ± 0.8 kcal/mol, energy change 7.4 ± 0.8 kcal/mol

C[N:1](C)[C:2](=O)O.C[SiH2:3]C(O)S>>C[N:1](C)[Si@H:3](C)[C@@H](O)S.O=[CH:2]O
broken N1-C2, Si3-H4; formed N1-Si3, C2-H4
activation energy 42.1 ± 0.8 kcal/mol, energy change -6.3 ± 0.8 kcal/mol

CN(C)[C:1](=O)[OH:2].C[SiH2:3]C(O)S>>CN(C)[C:1](=O)[Si@H:3](C)[C@@H](O)S.[OH2:2]
broken C1-O2, Si3-H4; formed C1-Si3, O2-H4
activation energy 77.6 ± 0.8 kcal/mol, energy change 1.9 ± 0.8 kcal/mol